Isomers by computed energy, kJ/mol (gas phase, no zero-point energy; best shapes found)

| isomer | energy |
|---|---|
| CSCS(N)(=O)=O | 0 |
| CSCS(=N)(=O)O | 108 ± 2 |
| CSC=S(N)(=O)O | 187 ± 2 |

| isomer | energy |
|---|---|
| C=C1CCCC1=S | 0 |
| C=C1CCC=C1S | 6 ± 2 |
| C=CCC(C)=C=S | 100 ± 2 |
| C=C=C(S)CC=C | 156 ± 2 |

| isomer | energy |
|---|---|
| CCC[C@H]1CCC(=O)[Si@H]1C | 0 |
| CCC[C@H]1CC=C(O)[Si@H]1C | 20 ± 3 |
| C=C(CCC)[SiH](C)C(C)=O | 54 ± 3 |
| C=C[C@H](CCC)[Si@H](C)C=O | 92 ± 3 |

| isomer | energy |
|---|---|
| C=C1C/C(=C/C(=S)C=O)S1 | 0 |
| C=C1C/C(=C\C(=S)C=O)S1 | 13 ± 3 |
| C=C1CC(=C=C(S)C=O)S1 | 85 ± 3 |
| C=C1CC(C#CSC=O)S1 | 106 ± 3 |
| C=C1CC(=C=C2SC2O)S1 | 159 ± 3 |
| C=C1C=C(C#CC(O)S)S1 | 161 ± 3 |
| C=C1CC(=C=[C-]/[S+]=C\O)S1 | 300 ± 9 |
| C=C1CC(=C=[C-]/[S+]=C/O)S1 | 324 ± 9 |